Easiest reactions found, calculated (gas phase, no zero-point energy; relative to separate molecules; products apart, ions in contact; closed-shell steps only)

Start: O.O=[N+]([O-])/C=C/S.S
→ O.[O-][N+](O)(S)/C=C/S: Ea = 117 ± 3 kJ/mol, ΔE 107 ± 2 kJ/mol

Start: Br.CS(=O)(=O)/C=C/[N+](=O)[O-]
→ CS(=O)(O)=CC(Br)[N+](=O)[O-]: Ea = 84 ± 3 kJ/mol, ΔE 73 ± 3 kJ/mol  (addition)

Start: CCC[C@@]1(Br)[C@@H](C)CC[C@H]1O
→ CCC[C@]1(Br)C=CC[C@@H]1C.O: Ea = 281 ± 3 kJ/mol, ΔE 45 ± 3 kJ/mol  (loss of water)
→ CCC[C@@H](Br)[C@@H](C)CCC=O: Ea = 368 ± 3 kJ/mol, ΔE 35 ± 3 kJ/mol

Start: C=C[N+](=O)[O-].CS
→ CSC/C=[N+](/[O-])O: Ea = 78 ± 2 kJ/mol, ΔE -51 ± 2 kJ/mol  (addition)
→ C=CN(O)OSC: Ea = 148 ± 9 kJ/mol, ΔE 38 ± 2 kJ/mol  (addition)
→ C=C[N+]([O-])(O)SC: Ea = 156 ± 2 kJ/mol, ΔE 76 ± 2 kJ/mol  (addition)
→ C=C[N+](=O)O.C[S-]: Ea = 168 ± 9 kJ/mol, ΔE 134 ± 9 kJ/mol  (hydrogen transfer between molecules)
→ CSC(C)[N+](=O)[O-]: Ea = 181 ± 9 kJ/mol, ΔE -112 ± 2 kJ/mol  (addition)
→ [O-]/[N+](O)=C/CCS: Ea = 221 ± 2 kJ/mol, ΔE -54 ± 2 kJ/mol  (addition)
→ C=C[N+](=O)OC.[SH-]: Ea = 264 ± 9 kJ/mol, ΔE 209 ± 9 kJ/mol  (substitution at carbon)